[4+2] cycloaddition, calculated (gas phase, electronic energies; relative to separate molecules; ±0.8 kcal/mol)

(barrier, reaction energy; kcal/mol)
C=NC(=S)OC.CC(Br)C(F)=S>>COC1=NCS[C@@](F)([C@@H](C)Br)S1  9  -28
C=C1CCC1=S.F/C(S)=C\P>>F[C@@]1(S)SC2=C(CC2)C[C@H]1P  18  -36
C=CSCCS.O=NC(=O)Cl>>SCCSC1COC(Cl)=NO1  20  -31
CSc1nc(Br)co1.O=C1NC12CC2>>CS[C@@]12N=C(Br)[C@@H](O1)[C@]1(NC13CC3)O2  21  -1
C=C(Cl)C1=CC1.CC(P)C=O>>C[C@@H](P)[C@H]1CC(Cl)=C2C[C@@H]2O1  28  -24
CC=C=C=CS.F/C=C1/CC1S>>C[C@@H]1C#C[C@H](S)[C@@]2(C[C@H]2S)[C@@H]1F  29  -29
C=C(N)C#CCl.CN1C=C(C#N)N1C>>CN1C=C(C2=NC(Cl)=C=C(N)C2)N1C  30  -17
C/C(Cl)=C/CF.S=c1ncccs1>>C[C@@]1(Cl)[C@H]2C=CN(C(=S)S2)[C@@H]1CF  33  -13
C/C(S)=C\C#N.S=C1OOOO1>>CC1(S)C=C=NC2(OOOO2)S1  33  21
C=C1CCC1=O.O=CSC1CC1>>C1CC2=C1COC(SC1CC1)O2  34  5
C/C(Cl)=C/CF.S=c1ncccs1>>C[C@@]1(Cl)[C@H]2C=CSC(=N2)S[C@@H]1CF  39  18
C=CC(C)CC.C=NC=C=C=O>>C=N[C@@H]1C#CO[C@H]([C@@H](C)CC)C1  47  28